Computed barriers for different R in [R]C1C=CCC1 with hydrogen cyanide (addition) (electronic energies, gas phase; relative to separate molecules; lowest routes found)

R = isopropyl: C#N.CC(C)C1C=CCC1 → C=N[C@@H]1C=CC[C@H]1C(C)C

R,barrier / kJ/mol,reaction energy / kJ/mol
oxiranyl,186 ± 3,-12 ± 3
cyclopropyl,181 ± 3,-13 ± 3
4-aminophenyl,182 ± 4,-12 ± 4
aminomethyl,183 ± 3,-11 ± 3
methylthio,187 ± 3,-6 ± 3
ethyl,183 ± 3,-12 ± 3
isopropyl,184 ± 3,-10 ± 3
methyl,182 ± 3,-12 ± 2
H,183 ± 2,-10 ± 2
carboxy,184 ± 3,-11 ± 3